Easiest reactions found, calculated (gas phase, electronic energies; reactants and products apart; closed-shell steps only; machine-learned potential)

# COCC(=O)SC.NO
- COCC(O)(NO)SC: activation energy 29.8 ± 0.6 kcal/mol   reaction energy -6.1 ± 0.6 kcal/mol
- COCC(O)(ON)SC: activation energy 40.5 ± 0.7 kcal/mol   reaction energy -0.5 ± 0.6 kcal/mol
- COCC(=O)ON.CS: activation energy 40.6 ± 0.6 kcal/mol   reaction energy -1.8 ± 0.6 kcal/mol


# CN.CSC(=O)CO
- CNC(O)(CO)SC: activation energy 30.9 ± 0.6 kcal/mol   reaction energy -3.9 ± 0.6 kcal/mol


# C=N[C@@](CN)(CCl)[C@H](C)O
- C/N=C(/CN)CCl.CC=O: activation energy 47.6 ± 0.7 kcal/mol   reaction energy 12.9 ± 0.7 kcal/mol
- C[C@H](O)[C@@]1(CCl)CNCN1: activation energy 50.3 ± 0.7 kcal/mol   reaction energy -12.3 ± 0.7 kcal/mol
- C/N=C(\CCl)C(C)O.C=N: activation energy 52.6 ± 0.7 kcal/mol   reaction energy 19.3 ± 0.7 kcal/mol
- C/N=C(/CCl)C(C)O.C=N: activation energy 55.2 ± 0.7 kcal/mol   reaction energy 21.9 ± 0.7 kcal/mol
- C/N=C(/CN)CCl.C=CO: activation energy 60.8 ± 0.7 kcal/mol   reaction energy 22.1 ± 0.7 kcal/mol
- C/C(O)=C(/CN)CCl.C=N: activation energy 67.1 ± 0.7 kcal/mol   reaction energy 11.5 ± 0.7 kcal/mol
- C=CC(CN)(CCl)N=C.O: activation energy 77.5 ± 0.7 kcal/mol   reaction energy 15.6 ± 0.7 kcal/mol
- C=N.C=N[C@@H](CCl)[C@H](C)O: activation energy 103.0 ± 0.8 kcal/mol   reaction energy 24.1 ± 0.7 kcal/mol


# O=C=C1NCS1.O=c1[nH]cno1
- O/C(Oc1ncno1)=C1/NCS1: activation energy 5.2 ± 0.9 kcal/mol   reaction energy -15.9 ± 0.9 kcal/mol
- O=C=C1NCS1.Oc1ncno1: activation energy 34.4 ± 0.9 kcal/mol   reaction energy 7.2 ± 0.9 kcal/mol


# C=NO/C(CO)=C(/N)O
- C=NC(O)(CO)C(N)=O: activation energy 12.9 ± 0.7 kcal/mol   reaction energy -61.1 ± 0.6 kcal/mol
- C=NC(N)(O)C(=O)CO: activation energy 13.7 ± 0.7 kcal/mol   reaction energy -42.5 ± 0.6 kcal/mol


# CC(=O)OOC[Si](C)(C)C
- CC(=O)OCO[Si](C)(C)C: activation energy 20.4 ± 0.7 kcal/mol   reaction energy -90.6 ± 0.7 kcal/mol
- CC(=O)O.C[Si](C)(C)C=O: activation energy 25.8 ± 0.7 kcal/mol   reaction energy -47.8 ± 0.7 kcal/mol
- C=O.CC(=O)O[Si](C)(C)C: activation energy 32.6 ± 0.7 kcal/mol   reaction energy -75.5 ± 0.7 kcal/mol
- CC(=O)OC(O)[Si](C)(C)C: activation energy 51.2 ± 0.7 kcal/mol   reaction energy -62.4 ± 0.7 kcal/mol
- C=C(O)OOC[Si](C)(C)C: activation energy 75.5 ± 0.7 kcal/mol   reaction energy 23.9 ± 0.7 kcal/mol


# C=C(N)[C@@H](S)[C@H](C)SC
- CS[C@@H](C)[C@@H]1S[C@@]1(C)N: activation energy 32.7 ± 0.7 kcal/mol   reaction energy -5.1 ± 0.6 kcal/mol
- C=C(N)/C=C(/C)SC.S: activation energy 64.3 ± 0.6 kcal/mol   reaction energy 16.8 ± 0.6 kcal/mol
- CS[C@@H](C)[C@H](S)C(C)=N: activation energy 65.0 ± 0.6 kcal/mol   reaction energy -3.8 ± 0.6 kcal/mol
- C=C(N)C=S.CCSC: activation energy 71.7 ± 0.6 kcal/mol   reaction energy 16.7 ± 0.6 kcal/mol
- C=C([NH3+])[C-](S)C(C)SC: activation energy 72.6 ± 0.6 kcal/mol   reaction energy 48.4 ± 0.6 kcal/mol


# C[C@@H]1[C@H](O)N2C[C@@]12N
- C[C@H](C=O)[C@]1(N)CN1: activation energy 43.8 ± 0.6 kcal/mol   reaction energy -11.0 ± 0.6 kcal/mol
- C[C@H]1C(=N)CN[C@H]1O: activation energy 59.5 ± 0.6 kcal/mol   reaction energy -31.6 ± 0.6 kcal/mol
- C[C@H]1C(N)=CN[C@H]1O: activation energy 61.7 ± 0.6 kcal/mol   reaction energy -28.8 ± 0.6 kcal/mol
- C/C=C\O.NC1=NC1: activation energy 69.7 ± 0.6 kcal/mol   reaction energy 20.7 ± 0.6 kcal/mol


# C1C[SiH2]CN1.CP/C=C1/CO1
- CPC[C@@]1([C@@H]2C[SiH2]CN2)CO1: activation energy 81.7 ± 0.8 kcal/mol   reaction energy -35.2 ± 0.8 kcal/mol


# C#CCC(=O)SC.C=[N+](C)[O-]
- CSC(=O)CC1=CCN(C)O1: activation energy 12.6 ± 0.8 kcal/mol   reaction energy -48.6 ± 0.8 kcal/mol
- C#CCC(=O)S(C)=O.C=NC: activation energy 47.6 ± 0.8 kcal/mol   reaction energy -6.5 ± 0.8 kcal/mol
- C#CCC(=O)SCN(C)OC: activation energy 62.2 ± 0.8 kcal/mol   reaction energy -12.2 ± 0.8 kcal/mol


# C/C=C\C1(Br)CC=NC1
- Br.C=C/C=C1\CC=NC1: activation energy 35.9 ± 0.7 kcal/mol   reaction energy 15.4 ± 0.7 kcal/mol
- CCC(Br)C1=CN=CC1: activation energy 74.4 ± 2.1 kcal/mol   reaction energy -7.5 ± 0.6 kcal/mol
- CCC(Br)C1=CC=NC1: activation energy 76.6 ± 2.1 kcal/mol   reaction energy -8.8 ± 0.6 kcal/mol
- C/C=C\C1(Br)C[C]NC1: activation energy 80.0 ± 0.6 kcal/mol   reaction energy 33.4 ± 0.6 kcal/mol
- C=C/C=C(\Br)C/N=C\C: activation energy 80.8 ± 0.6 kcal/mol   reaction energy 16.1 ± 0.6 kcal/mol


# [BH3-]O[P+](O)(O)OCC(C)=O
- BO[PH](O)(O)OCC(C)=O: activation energy 25.5 ± 0.7 kcal/mol   reaction energy 14.2 ± 0.7 kcal/mol
- BOP(=O)(O)OCC(C)=O.[H][H]: activation energy 47.9 ± 0.7 kcal/mol   reaction energy -2.9 ± 0.7 kcal/mol
- [BH3-][OH+]P1(O)(O)OC=C(C)O1: activation energy 56.1 ± 0.7 kcal/mol   reaction energy 22.4 ± 0.7 kcal/mol
- [BH3-]O[P+](O)(OC)OC(C)=O: activation energy 70.4 ± 0.8 kcal/mol   reaction energy -1.7 ± 0.7 kcal/mol
- [BH3-][OH+]P1(O)(O)OC1C(C)=O: activation energy 71.9 ± 0.7 kcal/mol   reaction energy 44.7 ± 0.7 kcal/mol
- [BH3-]OC(=O)CO[P+](C)(O)O: activation energy 86.0 ± 0.7 kcal/mol   reaction energy 15.3 ± 0.7 kcal/mol
- CC(=O)C=O.[BH3-]O[PH+](O)O: activation energy 104.8 ± 0.8 kcal/mol   reaction energy 41.2 ± 0.7 kcal/mol
- [BH3-][O+]1CC(=O)CO[PH]1(O)O: activation energy 115.5 ± 0.7 kcal/mol   reaction energy 43.8 ± 0.7 kcal/mol